Calculated reactions and barriers (gas phase, no zero-point energy)

CC1=[C:1]=[C:2](C)[PH:3]CC1>>CC1=[C:1]2[CH:2](C)[P:3]2CC1
broken P3–H4; formed C1–P3, C2–H4
barrier 203 ± 3 kJ/mol, energy change -2 ± 2 kJ/mol

CC1=[C:2]=[C:1](C)CC[PH:3]1>>CC1=[C:2]2[CH:1](C)CC[P:3]12
broken P3–H4; formed C1–H4, C2–P3
barrier 203 ± 9 kJ/mol, energy change -13 ± 2 kJ/mol

CC1=C=[C:1](C)[PH:2][CH2:3]C1>>CC(=C=[CH:1]C)C[CH:3]=[PH:2]
broken C1–P2, C3–H4; formed C1–H4
barrier 246 ± 2 kJ/mol, energy change 22 ± 2 kJ/mol

---

C[C:1]1=[C:2]2[O:3][P:4]12>>C[C:1]#[C:2][P:4]=[O:3]
broken C1–P4, C2–O3
barrier 29 ± 2 kJ/mol, energy change -227 ± 2 kJ/mol

CC1=C2[O:1][P:2]12>>CC1=[P:2]C1=[O:1]
broken O1–P2
barrier 67 ± 9 kJ/mol, energy change -199 ± 2 kJ/mol